Lowest calculated barriers found (electronic energies, gas phase; relative to separate molecules; products apart, ions in contact; closed-shell steps only)

# C[C@](N)(NO)[C@@]1(N)CS1

| product | barrier (kcal/mol) | reaction energy (kcal/mol) |
|---|---|---|
| CC(N)(NO)C(=N)CS | 56.3 ± 0.7 | 3.4 ± 0.6 |
| C[C@]1(N)N(O)[C@@]1(N)CS | 60.1 ± 0.6 | 16.5 ± 0.6 |
| C/C(N)=[NH+]\O.C=C(N)[S-] | 63.8 ± 2.1 | 12.3 ± 0.6 |
| C/C(=N\O)C1(N)CS1.N | 64.0 ± 0.6 | 6.5 ± 0.6 |
| CC(=N)C1(N)CS1.NO | 70.0 ± 0.6 | 19.4 ± 0.6 |

# S/N=C\C=C\Br

| product | barrier (kcal/mol) | reaction energy (kcal/mol) |
|---|---|---|
| [S-]/[NH+]=C\C=C\Br | 49.4 ± 0.5 | 2.1 ± 0.4 |

# CC(C)(C)/C=C/C=N/OC(F)(F)F

| product | barrier (kcal/mol) | reaction energy (kcal/mol) |
|---|---|---|
| CC1(C)CC1/C=C\NOC(F)(F)F | 62.5 ± 0.9 | 20.7 ± 0.9 |

# C/C(Cl)=C(\C)O/C=C/O

| product | barrier (kcal/mol) | reaction energy (kcal/mol) |
|---|---|---|
| C[C@H](Cl)[C@@]1(C)O[C@H]1C=O | 58.8 ± 2.1 | -11.2 ± 0.6 |

# C=C/N=C/C=C\O

| product | barrier (kcal/mol) | reaction energy (kcal/mol) |
|---|---|---|
| C=CN/C=C\C=O | 3.7 ± 0.5 | -4.8 ± 0.5 |

# C=C(C)OC#N.O=C/N=C\CCl

| product | barrier (kcal/mol) | reaction energy (kcal/mol) |
|---|---|---|
| C=C(CC(CCl)NC=O)OC#N | 28.6 ± 0.8 | -32.6 ± 0.8 |
| C[C@]1(OC#N)COC=N[C@H]1CCl | 31.4 ± 0.9 | -30.4 ± 0.8 |
| CC(C)(OC#N)C(CCl)N=C=O | 37.8 ± 0.8 | -45.1 ± 0.8 |
| C=C(COC/N=C\CCl)OC#N | 52.7 ± 0.8 | 6.5 ± 0.8 |
| CC(CC(=O)/N=C\CCl)OC#N | 60.6 ± 0.8 | -29.4 ± 0.8 |

# CC(Cl)=C=CC(C)CF

| product | barrier (kcal/mol) | reaction energy (kcal/mol) |
|---|---|---|
| CC#C[C@H](Cl)[C@H](C)CF | 52.5 ± 0.7 | 0.1 ± 0.6 |
| CC#C/C=C(\C)CF.Cl | 53.0 ± 0.6 | 11.9 ± 0.6 |
| C#CC(C)Cl.C=CCF | 61.0 ± 0.7 | 30.9 ± 0.6 |
| C=C=C=CC(C)CF.Cl | 61.7 ± 0.6 | 26.4 ± 0.6 |
| C=C(C)C=C=C(C)Cl.F | 64.2 ± 0.6 | 7.3 ± 0.6 |
| C[C@]1(Cl)C=C[C@H](CF)C1 | 109.9 ± 0.7 | -30.3 ± 0.6 |

# O=C=C1ONCCOC1=O

| product | barrier (kcal/mol) | reaction energy (kcal/mol) |
|---|---|---|
| O=C=C1C(=O)OCC[NH+]1[O-] | 48.4 ± 2.1 | 11.1 ± 0.7 |

# C[C@H]1PC[C@]1(C)O

| product | barrier (kcal/mol) | reaction energy (kcal/mol) |
|---|---|---|
| C/C=C(\C)O.C=P | 62.9 ± 2.1 | 30.5 ± 0.5 |
| CC1=CPC1C.O | 71.8 ± 0.5 | 15.8 ± 0.5 |
| C=C1CPC1C.O | 72.5 ± 0.5 | 17.1 ± 0.5 |
| CPC(C)C(C)=O | 75.2 ± 0.5 | -10.3 ± 0.5 |
| CCPCC(C)=O | 75.6 ± 0.5 | -9.4 ± 0.5 |

# C=C/C=N\C1CO1

| product | barrier (kcal/mol) | reaction energy (kcal/mol) |
|---|---|---|
| C1=CN=CCOC1 | 32.4 ± 0.5 | -16.3 ± 0.5 |
| C=CC/N=C\C=O | 42.2 ± 0.5 | -12.1 ± 0.5 |
| C1=CN=COCC1 | 54.7 ± 2.1 | -29.6 ± 0.5 |

# [BH2-](C1CCO1)[N+]12CCC(C1)O2

| product | barrier (kcal/mol) | reaction energy (kcal/mol) |
|---|---|---|
| C=[N+]([BH2-]C1CCO1)CCC=O | 31.9 ± 2.1 | -40.8 ± 0.8 |
| [BH2-]1OC2CC[N+]1(C1CCO1)C2 | 33.0 ± 2.2 | -77.7 ± 0.8 |

# C=C1CNCNC1(O)CC

| product | barrier (kcal/mol) | reaction energy (kcal/mol) |
|---|---|---|
| C=C(CNCN)C(=O)CC | 41.2 ± 0.7 | 3.5 ± 0.7 |
| C=C1CNCN=C1CC.O | 46.3 ± 0.7 | 6.5 ± 0.7 |
| C=C1CNCN/C1=C\C.O | 48.7 ± 0.7 | 13.3 ± 0.7 |
| CC/C(O)=C(/C)CNC=N | 60.6 ± 0.7 | -1.8 ± 0.7 |
| C=NCC(=C)C(N)(O)CC | 64.8 ± 0.7 | 10.5 ± 0.7 |
| C=C1CNC[NH2+]C1(O)[CH-]C | 68.5 ± 0.7 | 64.5 ± 0.7 |
| C=C1CNCNC1=O.CC | 74.0 ± 0.7 | -3.5 ± 0.7 |
| C=CCNCNC(=O)CC | 76.1 ± 0.7 | -6.6 ± 0.7 |
| CC[C@]1(O)NCN2C[C@@]21C | 81.8 ± 0.7 | 4.8 ± 0.7 |
| CC[C@]1(O)N2CNC[C@@]21C | 85.1 ± 0.7 | 10.6 ± 0.7 |